Computed reactions and their energies (gas phase, no zero-point energy; products apart; machine-learned potential, ±3 kJ/mol)

CN(C)C/[O+]=C(\O[BH3-:2])[CH3:1] → CN(C)COC(O[BH2:2])=[CH2:1].[H:3][H:4] (loss of hydrogen): broken C1–H3, B2–H4; formed H3–H4; energy change 83 kJ/mol

[BH3-]O/[C:1](C)=[O+:2]\[CH2:3][N:4](C)C → [BH3-]O[C:1](C)=[N+:4](C)C.[O:2]=[CH2:3] (loss of formaldehyde): broken C1–O2, C3–N4; formed C1–N4; energy change 61 kJ/mol


C=N[CH2:1][CH2:2][N:3](O)C(F)=[CH2:4] → C=N[CH:1]=[CH2:2].O/[N:3]=C(\F)[CH3:4] (fragmentation): broken C1–H5, C2–N3; formed C4–H5; energy change 15 kJ/mol

C=N[CH2:1][CH2:2][N:3](O)C(F)=[CH2:4] → C=N[CH:1]=[CH2:2].O/[N:3]=C(/F)[CH3:4] (fragmentation): broken C1–H5, C2–N3; formed C4–H5; energy change 19 kJ/mol

C=NC[CH2:1][N:2](C(=C)F)[OH:3] → C=NC/[CH:1]=[N:2]\C(=C)F.[OH2:3] (loss of water): broken C1–H4, N2–O3; formed O3–H4; energy change -91 kJ/mol

C=NC[CH2:1][N:2](C(=C)F)[OH:3] → C=C(F)[N:2]=[O:3].C=NC[CH3:1] (fragmentation): broken C1–N2, O3–H4; formed C1–H4; energy change 108 kJ/mol